Reactions found by calculation (electronic energies, gas phase; products apart; closed-shell steps only; machine-learned potential)

C/N=C(C)/[N:1]=C/[O:2][NH:3][CH3:4]>>C/N=C(\C)[NH:1]C=[O:2].[NH:3]=[CH2:4]
broken O2–N3, C4–H5; formed N1–H5
reaction energy -31.4 ± 0.6 kcal/mol, activation energy 37.3 ± 0.7 kcal/mol

C/N=C(C)/N=C/[O:1][NH:2][CH3:3]>>C/N=C(C)/N=C/[OH:1].[NH:2]=[CH2:3]
broken O1–N2, C3–H4; formed O1–H4
reaction energy -19.6 ± 0.6 kcal/mol, activation energy 57.5 ± 0.6 kcal/mol

CC[C@H:1]1[C@@H](C)[C@@H:2](C)[N:3]1C>>CC[CH2:1]C(C)/[C:2](C)=[N:3]/C
broken C1–N3, C2–H4; formed C1–H4
reaction energy -9.3 ± 0.6 kcal/mol, activation energy 73.3 ± 2.1 kcal/mol